Isomers by computed energy, kJ/mol (gas phase, no zero-point energy; best shapes found; from a machine-learned potential)

isomer,energy
CC(=O)N(C)CN,0
CNCNC(C)=O,3 ± 2
CN1CNC1(C)O,112 ± 2

isomer,energy
C=C(C(C)C)C(BC)CC,0
CBC(CC)C(C)=C(C)C,2 ± 3
CC[C@H]1B(C)[C@]1(C)C(C)C,50 ± 3
CB=C(CC)C(C)C(C)C,66 ± 3

isomer,energy
CC1=C(C=O)C(CC=O)C1,0
C[C@]12C[C@H](CCO1)C2=C=O,29 ± 2
C=C1CC(CCO)C1=C=O,58 ± 2
C=CCCOC(C)=C=C=O,64 ± 2
CC1=CC(CCO)C1=C=O,69 ± 2
C=C1CC(C#CO)CCO1,107 ± 2
CC1(C#CO)CC=CCO1,109 ± 2

isomer,energy
C/C=C\[CH+]Cl,0
Cl[CH+]C1CC1,33 ± 1
C=C[CH+]CCl,44 ± 1
[CH2+][C@H]1C[C@@H]1Cl,63 ± 1
C1C[C@@H]2[Cl+][C@H]12,91 ± 2

isomer,energy
C=C=N/N=C/CC,0
C=C1N=NC1CC,5 ± 2
C=C=N/N=C\CC,7 ± 2
CCC1=NN=C1C,58 ± 2
C=C1N=[NH+][C-]1CC,118 ± 2

isomer,energy
C=C1C=NC(F)=C1NCC,0
CCNC1=C2CC2N=C1F,135 ± 3
CCNC1=C(F)N=C2CC21,146 ± 3